Isomers by computed energy, kJ/mol (electronic energies, gas phase; best shapes found; from a machine-learned potential, ±2 kJ/mol)

isomer,energy
C/C(Cl)=C/N,0
C=C(Cl)CN,32
NC/C=C\Cl,43
CC1(Cl)CN1,68

isomer,energy
O/N=C/C=C(/O)COCF,0
O=C(/C=C/NO)COCF,6
[O-]/[NH+]=C/C=C(/O)COCF,44
ON/C=C\C(O)=C\OCF,52